Easiest reactions found, calculated (gas phase, no zero-point energy; reactants and products apart; closed-shell steps only)

Reactant: OC(Cl)(CF)C[SiH3]
Product: Cl.O=C(CF)C[SiH3]
Reaction energy: 8.1 ± 0.5 kcal/mol
Barrier: 29.1 ± 0.5 kcal/mol

Reactant: OC(Cl)(CF)C[SiH3]
Product: C=C(O)CF.[SiH3]Cl
Reaction energy: -3.3 ± 0.5 kcal/mol
Barrier: 35.0 ± 0.5 kcal/mol

Reactant: OC(Cl)(CF)C[SiH3]
Product: Cl.O/C(=C/[SiH3])CF
Reaction energy: 17.9 ± 0.5 kcal/mol
Barrier: 38.0 ± 0.5 kcal/mol

Reactant: OC(Cl)(CF)C[SiH3]
Product: Cl.O/C(=C/F)C[SiH3]
Reaction energy: 22.2 ± 0.5 kcal/mol
Barrier: 39.9 ± 0.5 kcal/mol

Reactant: OC(Cl)(CF)C[SiH3]
Product: OC(F)(C[SiH3])CCl
Reaction energy: -7.7 ± 0.5 kcal/mol
Barrier: 44.7 ± 0.5 kcal/mol

Reactant: OC(Cl)(CF)C[SiH3]
Product: C=C(Cl)CF.O[SiH3]
Reaction energy: -1.7 ± 0.5 kcal/mol
Barrier: 45.6 ± 0.5 kcal/mol

Reactant: OC(Cl)(CF)C[SiH3]
Product: O[C@@H](CF)[C@@H]([SiH3])Cl
Reaction energy: 5.6 ± 0.5 kcal/mol
Barrier: 59.5 ± 0.5 kcal/mol

Reactant: OC(Cl)(CF)C[SiH3]
Product: O[C@@H](C[SiH3])[C@@H](F)Cl
Reaction energy: 2.5 ± 0.5 kcal/mol
Barrier: 70.9 ± 0.5 kcal/mol

Reactant: OC(Cl)(CF)C[SiH3]
Product: FC/C(Cl)=C/[SiH3].O
Reaction energy: 16.9 ± 0.5 kcal/mol
Barrier: 73.0 ± 0.5 kcal/mol


Reactant: CO[C@@]1([C@@](C)(N)Cl)O[C@H]1C
Product: CO[C@@]1(C(C)=N)O[C@H]1C.Cl
Reaction energy: 14.8 ± 0.7 kcal/mol
Barrier: 20.4 ± 0.7 kcal/mol

Reactant: CO[C@@]1([C@@](C)(N)Cl)O[C@H]1C
Product: CO[C@H](C(C)=O)[C@@](C)(N)Cl
Reaction energy: -14.7 ± 0.7 kcal/mol
Barrier: 56.2 ± 0.7 kcal/mol

Reactant: CO[C@@]1([C@@](C)(N)Cl)O[C@H]1C
Product: C=C[C@](O)(OC)[C@@](C)(N)Cl
Reaction energy: -6.2 ± 0.7 kcal/mol
Barrier: 59.1 ± 0.7 kcal/mol


Reactant: C=C(F)C#N.CC(O)N1C(=O)SN1O
Product: C=C(F)C(=N)OC(C)N1C(=O)SN1O
Reaction energy: -16.8 ± 1.0 kcal/mol
Barrier: 54.4 ± 1.0 kcal/mol

Reactant: C=C(F)C#N.CC(O)N1C(=O)SN1O
Product: N=C=C(F)CCC(O)N1C(=O)SN1O
Reaction energy: 6.9 ± 1.0 kcal/mol
Barrier: 88.2 ± 1.0 kcal/mol


Reactant: C#CC(P)CC.CC(=O)NN
Product: C#C[C@@H](CC)P[C@](C)(O)NN
Reaction energy: 3.7 ± 0.8 kcal/mol
Barrier: 49.4 ± 0.8 kcal/mol


Reactant: CC=C=C(C)Br.NN1C=C1O
Product: Br.CC#C[C@@H](C)[C@H]1C(=O)N1N
Reaction energy: -47.0 ± 0.8 kcal/mol
Barrier: 14.2 ± 0.8 kcal/mol


Reactant: CCCC/C=C(/C)NO
Product: CCC/C=C/C(C)=N.O
Reaction energy: -29.6 ± 0.6 kcal/mol
Barrier: 45.0 ± 2.1 kcal/mol

Reactant: CCCC/C=C(/C)NO
Product: CCCCC(O)C(C)=N
Reaction energy: -41.4 ± 0.6 kcal/mol
Barrier: 45.9 ± 0.6 kcal/mol

Reactant: CCCC/C=C(/C)NO
Product: C=CC.C=CC(C)NO
Reaction energy: 26.9 ± 0.6 kcal/mol
Barrier: 64.5 ± 0.6 kcal/mol

Reactant: CCCC/C=C(/C)NO
Product: C=C/C(C)=N/O.CCC
Reaction energy: 6.3 ± 0.6 kcal/mol
Barrier: 65.6 ± 0.7 kcal/mol

Reactant: CCCC/C=C(/C)NO
Product: C=C(CCCCC)[NH2+][O-]
Reaction energy: 25.3 ± 0.6 kcal/mol
Barrier: 76.6 ± 0.6 kcal/mol

Reactant: CCCC/C=C(/C)NO
Product: C[C@@H]1CCC[C@@]1(C)NO
Reaction energy: -14.6 ± 0.6 kcal/mol
Barrier: 103.6 ± 0.6 kcal/mol


Reactant: F[C@@H]1C=C2CC[C@@H]21
Product: F/C=C\C1=CCC1
Reaction energy: -32.6 ± 0.5 kcal/mol
Barrier: 30.8 ± 0.5 kcal/mol


Reactant: C=NC(=S)[C@@H](F)[C@@H](N)S
Product: C=[NH+][C@]1([S-])S[C@H](N)[C@@H]1F
Reaction energy: 20.1 ± 0.6 kcal/mol
Barrier: 31.4 ± 0.7 kcal/mol

Reactant: C=NC(=S)[C@@H](F)[C@@H](N)S
Product: C=N[C@@]1(S)S[C@H](N)[C@@H]1F
Reaction energy: -0.4 ± 0.6 kcal/mol
Barrier: 43.8 ± 0.7 kcal/mol

Reactant: C=NC(=S)[C@@H](F)[C@@H](N)S
Product: C=NC(=S)C(F)C=N.S
Reaction energy: 19.9 ± 0.6 kcal/mol
Barrier: 46.0 ± 0.6 kcal/mol

Reactant: C=NC(=S)[C@@H](F)[C@@H](N)S
Product: C=NC(=S)/C(F)=C\N.S
Reaction energy: 9.8 ± 0.6 kcal/mol
Barrier: 49.2 ± 0.7 kcal/mol

Reactant: C=NC(=S)[C@@H](F)[C@@H](N)S
Product: C=NC(=S)/C=C(\N)S.F
Reaction energy: -6.1 ± 0.6 kcal/mol
Barrier: 70.1 ± 0.6 kcal/mol


Reactant: CS[C@@H](C=O)[C@]1(O)CS1
Product: CSC(C=O)C(=O)CS
Reaction energy: -7.3 ± 0.6 kcal/mol
Barrier: 32.1 ± 0.6 kcal/mol

Reactant: CS[C@@H](C=O)[C@]1(O)CS1
Product: CS/C(C=O)=C(\O)CS
Reaction energy: -9.4 ± 0.6 kcal/mol
Barrier: 40.2 ± 0.6 kcal/mol

Reactant: CS[C@@H](C=O)[C@]1(O)CS1
Product: CS/C=C/O.O=C1CS1
Reaction energy: 26.3 ± 0.6 kcal/mol
Barrier: 41.7 ± 0.6 kcal/mol

Reactant: CS[C@@H](C=O)[C@]1(O)CS1
Product: C=S.O/C=C/C1(O)CS1
Reaction energy: 35.3 ± 0.6 kcal/mol
Barrier: 46.9 ± 0.6 kcal/mol

Reactant: CS[C@@H](C=O)[C@]1(O)CS1
Product: CSC(C=O)/C(O)=C\S
Reaction energy: 2.7 ± 0.6 kcal/mol
Barrier: 47.6 ± 0.6 kcal/mol

Reactant: CS[C@@H](C=O)[C@]1(O)CS1
Product: CS[C@H]1[C@H](O)O[C@]12CS2
Reaction energy: 13.4 ± 0.6 kcal/mol
Barrier: 56.8 ± 0.6 kcal/mol

Reactant: CS[C@@H](C=O)[C@]1(O)CS1
Product: CS/C(=C/O)C1(O)CS1
Reaction energy: 6.2 ± 0.6 kcal/mol
Barrier: 71.0 ± 0.6 kcal/mol

Reactant: CS[C@@H](C=O)[C@]1(O)CS1
Product: CSC(=O)C(C=O)SC
Reaction energy: -14.5 ± 0.6 kcal/mol
Barrier: 82.9 ± 0.6 kcal/mol


Reactant: C[C@@H]1OC[C@H]2[C@H](Cl)[C@@]12C
Product: C=C[C@]1(C)[C@@H](Cl)[C@@H]1CO
Reaction energy: 14.7 ± 0.6 kcal/mol
Barrier: 68.8 ± 0.6 kcal/mol

Reactant: C[C@@H]1OC[C@H]2[C@H](Cl)[C@@]12C
Product: C[C@@H]1OC=C[C@@]1(C)CCl
Reaction energy: -9.8 ± 0.6 kcal/mol
Barrier: 72.7 ± 0.7 kcal/mol


Reactant: CO[C@@H]1C[C@@H](N)SC[C@H]1C
Product: CO[C@H](CC=N)[C@H](C)CS
Reaction energy: 18.1 ± 0.7 kcal/mol
Barrier: 56.9 ± 0.7 kcal/mol

Reactant: CO[C@@H]1C[C@@H](N)SC[C@H]1C
Product: CO[C@H](C)[C@H](C)CSC=N
Reaction energy: 13.6 ± 0.7 kcal/mol
Barrier: 105.5 ± 0.7 kcal/mol


Reactant: CPC1(CP)CS1
Product: C/P=C(\CP)CS
Reaction energy: 1.3 ± 0.5 kcal/mol
Barrier: 44.8 ± 0.5 kcal/mol

Reactant: CPC1(CP)CS1
Product: CP/C(=C\P)CS
Reaction energy: 3.3 ± 0.5 kcal/mol
Barrier: 52.7 ± 0.5 kcal/mol

Reactant: CPC1(CP)CS1
Product: C/P=C(/CP)CS
Reaction energy: 2.3 ± 0.5 kcal/mol
Barrier: 53.0 ± 0.5 kcal/mol

Reactant: CPC1(CP)CS1
Product: C=C(CP)SPC
Reaction energy: -7.3 ± 0.5 kcal/mol
Barrier: 56.5 ± 2.1 kcal/mol

Reactant: CPC1(CP)CS1
Product: CP/C(=C/P)CS
Reaction energy: 3.6 ± 0.5 kcal/mol
Barrier: 57.1 ± 0.5 kcal/mol

Reactant: CPC1(CP)CS1
Product: CC1(CP)CSP1
Reaction energy: -11.5 ± 0.5 kcal/mol
Barrier: 69.2 ± 0.5 kcal/mol